Calculated reaction energies (gas phase, no zero-point energy; reactants and products apart; closed-shell steps only; from a machine-learned potential)

product, reaction energy (kJ/mol)

CC(O)/C=C/N.COC(O)CBr
CO[C@H](CBr)O[C@H](N)C[C@H](C)O	-69 ± 4
CO[C@H](CBr)O[C@@H](CN)[C@H](C)O	-47 ± 4

* * *

O=CC(O)OC1CC1
O=CC=O.OC1CC1	75 ± 1
C=CC.O=CC(=O)O	-64 ± 1
O/C=C\O.O=C1CC1	124 ± 1
O/C=C/O.O=C1CC1	144 ± 1
C/C=C/OC(O)C=O	-36 ± 1
O/C=C(/O)OC1CC1	43 ± 1

* * *

C/C=C1/NC1(O)Cl
C/C=C(/N)C(=O)Cl	-173 ± 2

* * *

NC1([SiH3])CNO1
NC1(O[SiH3])CN1	-246 ± 2
C=N.NC(=O)[SiH3]	-175 ± 2
[NH2+]=C([SiH3])CN[O-]	49 ± 2
NC(=[SiH2])CNO	37 ± 2
N=C([SiH3])CNO	-34 ± 2

* * *

C=C(C)NNC.CCP
CCP.CNN=C(C)C	-47 ± 3
CCPCC(C)NNC	-88 ± 3
CCP.C[N-][NH+]=C(C)C	48 ± 3

* * *

F[C@H]1C[C@]1(F)N1NS1.NP(F)C=C=O
NP(F)[C@@H]1C[C@](F)(N2NS2)[C@@H](F)C1=O	-233 ± 4

* * *

CC/C(=C/C(=O)CCl)C(C)O
CCC(/C=C(\O)CCl)=C(/C)O	17 ± 3
CCC1=C[C@](O)(CCl)O[C@H]1C	-35 ± 3

* * *

CCC1N=CCC(C)=C1N
C=C.CC1=C(N)C=NCC1	118 ± 3
C#N.C=C(C)/C(N)=C\CC	121 ± 3